Calculated relative energies of isomers, kcal/mol (gas phase, no zero-point energy; best shapes found)

isomer,energy
C/C=C/CC(C)(O)CC,0.0
CC[C@H]1C[C@@](C)(CC)O1,6.1 ± 0.4
CC[C@H]1[CH-][C@@](C)(CC)[OH+]1,91.9 ± 0.4

isomer,energy
C[C@H]1C[C@H](Cl)N(CCP)[C@@H]1C,0.0
CC[C@@H](C)C[C@H](Cl)/N=C\CP,15.0 ± 0.8
C=C[C@@H](C)N(CCP)[C@H](C)Cl,24.9 ± 0.8